Calculated reaction energies (electronic energies, gas phase; reactants and products apart; closed-shell steps only; ±0.6 kcal/mol)

**CNC(O)ONC#CO**
* CNC(O)=C=N.O=CO, reaction energy -55.8 kcal/mol
* CNC(=O)O.N=C=CO, reaction energy -71.6 kcal/mol
* CN.O=CONC#CO, reaction energy +5.0 kcal/mol
* CNC(O)O.N=C=C=O, reaction energy -32.6 kcal/mol
* CNC(O)O[NH+]=C=C[O-], reaction energy -12.8 kcal/mol
**CC1CO1.c1c[nH]cn1**
* CC(O)Cc1cnc[nH]1, reaction energy -41.2 kcal/mol
* C1=NCN[C@H]1C[C@H]1CO1, reaction energy +5.4 kcal/mol
* C[C@H]1O[C@H]1[C@@H]1C=NCN1, reaction energy +3.8 kcal/mol
* C1=N[C@H](C[C@H]2CO2)NC1, reaction energy +4.5 kcal/mol
* C1=N[C@H](C[C@@H]2CO2)NC1, reaction energy +4.8 kcal/mol